Calculated relative energies of isomers, kcal/mol (electronic energies, gas phase; best shapes found; machine-learned potential)

| isomer | energy |
|---|---|
| CC(=O)NCC(=S)C(=S)Br | 0.0 |
| CC1=NCSC(Br)C(=S)O1 | 7.0 ± 0.7 |
| CC(=O)NCSC(Br)=C=S | 7.3 ± 0.7 |
| C/C(O)=N\CSC(Br)=C=S | 20.5 ± 0.7 |
| CC(=O)NC[S+]=C=C([S-])Br | 29.4 ± 0.7 |

| isomer | energy |
|---|---|
| C=CCBC | 0.0 |
| CB1CC1C | 9.4 ± 0.3 |
| CCC1BC1 | 21.8 ± 0.4 |

| isomer | energy |
|---|---|
| C=C(CS)C1=[PH]=CNC1=O | 0.0 |
| C=C(CS)C(=C=O)/P=C/N | 2.8 ± 0.7 |
| C=C(CS)C(=C=O)PC=N | 6.6 ± 0.7 |

| isomer | energy |
|---|---|
| CC/C(=C\NOC)CNC=O | 0.0 |
| CCC1(CNOC)CN=CO1 | 1.0 ± 0.8 |
| C/C=C(/CNC=O)CNOC | 1.3 ± 0.8 |
| CCC(/C=N\C=O)CNOC | 10.7 ± 0.8 |
| CCC12CN(CO1)N(OC)C2 | 22.2 ± 0.8 |